Calculated reactions, lowest barriers found (gas phase, no zero-point energy; products apart; closed-shell steps only; from a machine-learned potential, ±0.5 kcal/mol)

reaction, barrier, reaction energy (kcal/mol)
CC(O)C#CC#N -> CC=C=C(O)C#N | 69.5 | 0.9
CC(O)C#CC#N -> C=CC#CC#N.O | 71.4 | 10.6
CC(O)C#CC#N -> C#CC#N.CC=O | 72.2 | 16.4
CC(O)C#CC#N -> CC1O/C1=C/C#N | 83.0 | 0.1
CC(O)C#CC#N -> CC1OC1=C=C=N | 86.3 | 37.0